Calculated relative energies of isomers, kJ/mol (gas phase, electronic energies; best shapes found; ±2 kJ/mol)

C#C/C(O)=C/NNC=S  0
C#CC1=CNNC(S)O1  14
C#C/C(O)=C/N/N=C/S  25

---

CCOC(N)C(C)=C=O  0
CCO[C@H](N)[C@H]1CC1=O  81
C=C=C(O)C(N)OCC  92
CCOC(N)C1=C(O)C1  174

---

CC1CCC(=S)OC1  0
C=C(C)CCC(=O)S  6
S[C@]12CC[C@H](CO1)C2  8
CC1CC=C(S)OC1  28
CC(C=O)CCC=S  54
CC(CO)CC=C=S  102

---

COC(N)C(N)=O  0
COC(N)/C=[NH+]/[O-]  271
CO[C@H](N)[C@@H]1NO1  295